Addition: 6 computed examples (gas phase, electronic energies; relative to separate molecules; closed-shell steps only; machine-learned potential, ±0.7 kcal/mol)

barrier, reaction energy in kcal/mol
C=[N+](C)[O-].NC[SiH3] | CN(O)CNC[SiH3] | 22 | -18
C#CNN(C)O.C#CSCC=O | C=C(C=C=NN(C)O)SCC=O | 30 | -58
Cl.NCc1cccs1 | NCC1=CCC(Cl)S1 | 39 | 1
CS/C=C/C=O.NO | CSC(CC=O)ON | 49 | -10
O=C/C=C/C(F)(F)F.O=CO | OC(O)OC=C=CC(F)(F)F | 50 | 23
C/C=C/C=O.c1cc[nH]c1 | C/C=C/C(=O)C1C=CCN1 | 55 | 0